Hydrogen transfer between molecules, calculated (gas phase, no zero-point energy; relative to separate molecules; products in contact; closed-shell steps only)

barrier, reaction energy in kcal/mol
- CC1C=CNO1.FC1=C2CN2C=C1 → CC1C=C[N-]O1.FC1=CC[N+]2=C1C2: 34 ± 2, +18 ± 2
- C=C(CN)NP.S=C1NCS1 → C=C(CN)[NH+]=P.[S-]C1NCS1: 51 ± 2, +49 ± 2
- CC1C=CNO1.FC1=C2CN2C=C1 → CC1C=C[N-]O1.FC1=CC=[N+]2CC12: 13 ± 2, -2 ± 2
- N#CN(S)C#N.S=C1CC=C1S → N#CN([S-])C#N.S=C1CCC1=[SH+]: 23 ± 2, +20 ± 2
- CC(=S)NO.N#CS/C=C\Br → C/C([S-])=N\O.N#C/[S+]=C/CBr: 54 ± 2, +40 ± 2
- CS(=O)CC(=O)F.[CH2-][S+](C)C → CS(=O)/C=C(/[O-])F.C[S+](C)C: 0 ± 1, -19 ± 1